Computed reactions, easiest found (gas phase, no zero-point energy)

reaction, barrier, reaction energy (kcal/mol)
FC[N+]12C=C1[C-]2CCl -> C#C/C(CCl)=N\CF | 10 ± 1 | -87 ± 1
FC[N+]12C=C1[C-]2CCl -> FC/N=C/C#CCCl | 12 ± 1 | -90 ± 1
FC[N+]12C=C1[C-]2CCl -> C#C/C(CCl)=N/CF | 17 ± 2 | -86 ± 1